Isomers, calculated energies in kcal/mol (electronic energies, gas phase; best shapes found; from a machine-learned potential, ±0.5 kcal/mol)

C1=CSCC1 < C=C(C)C=S ≈ C/C=C/C=S < C=C/C=C\S < CCC=C=S < C=CCC=S < S=CC1CC1 < C1C[C@H]2S[C@@H]12 < SC=C1CC1 < S[C@H]1[C@H]2C[C@@H]12
0, 11, 11, 16, 18, 20, 21, 23, 35, 43

CC(=O)[C@H]1CC[C@@H](C(C)=O)C1=O < CC(=O)C1CC/C(=C/CO)C1=O < CC(=O)C1=C(O)[C@@H]([C@@H]2CO2)CC1 < CC(=O)[C@@H]1CC[C@H]([C@@H]2CO2)C1=O < CC(=O)[C@@H]1CCC([C@@H]2CO2)=C1O < CC(=O)/C=C\C[C@@H](C=O)[C@@H]1CO1
0, 16, 27, 29, 34, 52